Calculated reactions, lowest barriers found (electronic energies, gas phase; relative to separate molecules; products apart, ions in contact; machine-learned potential)

# CCP(C)C=O.OP1CCC1

| product | barrier (kcal/mol) | reaction energy (kcal/mol) | kind |
|---|---|---|---|
| CCP(C)C(O)OP1CCC1 | 39.7 ± 0.8 | -10.7 ± 0.8 | addition |
| C=O.CCP(C)OP1CCC1 | 73.0 ± 0.8 | -4.6 ± 0.8 |  |

---

# CC(C)(C)[S+]1CC1

| product | barrier (kcal/mol) | reaction energy (kcal/mol) | kind |
|---|---|---|---|
| CC(C)C[S+]1CC1 | 44.1 ± 0.5 | 3.4 ± 0.5 |  |
| C/C=[S+]/C(C)(C)C | 48.8 ± 0.5 | -1.3 ± 0.5 |  |
| C=C.C[S+]=C(C)C | 60.3 ± 0.5 | 18.4 ± 0.5 | loss of ethylene |

---

# CC[C@@H](C)[C@]1(C)CC=N1

| product | barrier (kcal/mol) | reaction energy (kcal/mol) | kind |
|---|---|---|---|
| C=C/N=C(\C)C(C)CC | 36.9 ± 0.6 | -5.4 ± 0.6 | ring opening |
| C/C=C\C.CC1=NCC1 | 57.9 ± 0.6 | 22.7 ± 0.6 |  |
| C=CCC.CC1=NCC1 | 61.5 ± 0.6 | 24.1 ± 0.6 |  |
| [C-]#[N+]C(C)(C)C(C)CC | 77.5 ± 0.7 | -7.2 ± 0.6 |  |

---

# C/C=N\C(F)(/N=C(/O)Br)OC

| product | barrier (kcal/mol) | reaction energy (kcal/mol) | kind |
|---|---|---|---|
| Br.C/C=N\C(F)(N=C=O)OC | 26.5 ± 0.8 | -4.4 ± 0.8 | loss of hydrogen bromide |
| C/C=N\C(F)(NC(=O)Br)OC | 35.4 ± 0.8 | -16.5 ± 0.8 | [1,3] hydrogen shift |
| C=C/N=C(\N=C(\O)Br)OC.F | 38.8 ± 0.8 | 6.0 ± 0.8 | loss of hydrogen fluoride |
| COC(/N=C(/O)Br)=N/C(C)F | 44.3 ± 0.8 | -10.4 ± 0.8 | [1,3] shift of a group |

---

# CC1=[O+]C(C)CO1

| product | barrier (kcal/mol) | reaction energy (kcal/mol) | kind |
|---|---|---|---|
| CC(=O)[O+]1CC1C | 50.2 ± 0.3 | 38.7 ± 0.3 | [1,3] shift of a group |

---

# O[C@@H]1[C@H](Br)[C@]12CCO2

| product | barrier (kcal/mol) | reaction energy (kcal/mol) | kind |
|---|---|---|---|
| Br.O=C/C=C1\CCO1 | 21.5 ± 0.6 | -12.3 ± 0.7 | loss of hydrogen bromide |
| O=CC1(CBr)CCO1 | 72.7 ± 0.6 | -22.5 ± 0.6 |  |

---

# C=C(O)SC=O.O=C(C=S)CS

| product | barrier (kcal/mol) | reaction energy (kcal/mol) | kind |
|---|---|---|---|
| O=CSC(=O)CC(S)C(=O)CS | 9.9 ± 0.8 | -39.4 ± 0.8 | addition |
| C=C(O)SC(O)OC(=C=S)CS | 40.3 ± 0.8 | 12.5 ± 0.8 | addition |
| CC(O)(OC(=C=S)CS)SC=O | 42.5 ± 0.8 | -1.9 ± 0.8 | addition |

---

# CCC(C)(S)N(N)CN

| product | barrier (kcal/mol) | reaction energy (kcal/mol) | kind |
|---|---|---|---|
| CCC(C)([S-])[NH+](N)CN | 29.2 ± 0.7 | 13.0 ± 0.6 | [1,3] hydrogen shift |
| C=N.CCC(C)(S)NN | 59.9 ± 0.6 | 18.2 ± 0.6 |  |
| CCC(C)(CN)N=N.S | 67.2 ± 0.7 | 10.0 ± 0.6 | loss of hydrogen sulfide |
| CC.CC(=S)N(N)CN | 69.1 ± 0.6 | -1.1 ± 0.6 | loss of ethane |
| C/C=C(\C)S.NCNN | 74.0 ± 0.6 | 18.3 ± 0.6 |  |
| C.CCC(=S)N(N)CN | 83.8 ± 2.1 | -2.8 ± 0.6 | loss of methane |